Lowest calculated barriers found (electronic energies, gas phase; products apart, ions in contact; machine-learned potential)

# C=CCSC1(N)C=CCC1
- C=CC=S.NC1=CCCC1: Ea = 142 ± 3 kJ/mol   reaction energy 59 ± 3 kJ/mol
- C=CCS.NC1=CC=CC1: Ea = 157 ± 3 kJ/mol   reaction energy 67 ± 3 kJ/mol
- C=CCS.N=C1C=CCC1: Ea = 170 ± 3 kJ/mol   reaction energy 52 ± 3 kJ/mol
- N[C@@]12CC=C[C@@H]1CCCS2: Ea = 184 ± 3 kJ/mol   reaction energy -88 ± 3 kJ/mol
- N[C@@]12CC[C@@H](CC=CS1)C2: Ea = 196 ± 3 kJ/mol   reaction energy -78 ± 3 kJ/mol
- C=CCS[C@@]12CCC[C@@H]1N2: Ea = 342 ± 3 kJ/mol   reaction energy 41 ± 3 kJ/mol

* * *

# CC(Cl)C(C)(N)N
- C[C@@H]1[NH2+][C@@]1(C)N.[Cl-]: Ea = 157 ± 2 kJ/mol   reaction energy 138 ± 2 kJ/mol
- C=CC(C)(N)N.Cl: Ea = 220 ± 2 kJ/mol   reaction energy 95 ± 2 kJ/mol
- CC(C)C(N)(N)Cl: Ea = 229 ± 2 kJ/mol   reaction energy -11 ± 2 kJ/mol
- CC(=N)C(C)Cl.N: Ea = 233 ± 2 kJ/mol   reaction energy 57 ± 2 kJ/mol
- C[C-](Cl)C(C)(N)[NH3+]: Ea = 288 ± 2 kJ/mol   reaction energy 257 ± 2 kJ/mol
- CC(=N)N.CCCl: Ea = 307 ± 2 kJ/mol   reaction energy 45 ± 2 kJ/mol
- C.CC(Cl)C(=N)N: Ea = 404 ± 2 kJ/mol   reaction energy 35 ± 2 kJ/mol

* * *

# C=CC1(F)CCO1
- C=CC1=CCO1.F: Ea = 226 ± 2 kJ/mol   reaction energy 91 ± 2 kJ/mol
- C=C.C=CC(=O)F: Ea = 246 ± 2 kJ/mol   reaction energy -13 ± 2 kJ/mol
- C=CC(=C)F.C=O: Ea = 253 ± 9 kJ/mol   reaction energy 68 ± 2 kJ/mol
- C=C=C1CCO1.F: Ea = 261 ± 2 kJ/mol   reaction energy 146 ± 2 kJ/mol